Lowest calculated barriers found (electronic energies, gas phase; relative to separate molecules; products apart, ions in contact; machine-learned potential, ±0.03 eV)

Start: C=CCS(=O)(=O)Cl.CCO
1. C=CCS(=O)(O)(Cl)OCC; energy change +1.33 eV, barrier 1.71 eV  (addition)
2. CCOC(C)CS(=O)(=O)Cl; energy change -0.81 eV, barrier 2.26 eV  (addition)
3. C=CCS(=O)(O)=[O+]CC.[Cl-]; energy change +1.22 eV, barrier 2.33 eV

---

Start: CCO.O=S(=O)(Cl)CBr
1. CCOS(=O)(=O)CBr.Cl; energy change -0.47 eV, barrier 1.75 eV
2. CCOS(=O)(O)(Cl)CBr; energy change +1.52 eV, barrier 2.02 eV  (addition)
3. CC[O+]=S(=O)(O)CBr.[Cl-]; energy change +1.28 eV, barrier 2.21 eV

---

Start: CCCS(=O)(=O)Cl.CCO
1. CCCS(=O)(=O)OCC.Cl; energy change -0.41 eV, barrier 1.54 eV
2. CCCOCC.O=S(O)Cl; energy change +0.32 eV, barrier 2.54 eV
3. CCCS(=O)(O)(Cl)CCO; energy change +2.18 eV, barrier 3.84 eV  (addition)

---

Start: CCO.O=S(=O)(Cl)Cc1ccncc1
1. CC[O+]=S(=O)(O)Cc1ccncc1.[Cl-]; energy change +1.22 eV, barrier 2.21 eV
2. CCOC1CN=CC=C1CS(=O)(=O)Cl; energy change +0.68 eV, barrier 3.07 eV  (addition)